Computed reactant, transition state and product (electronic energies, gas phase; from a machine-learned potential, ±0.02 eV)

CC(=C=N)C(=O)Br → CC(=C=O)C(=N)Br ([1,3] shift of a group)

11
reactant, positions in Å
C 0.915 -0.781 -0.842
C 0.035 -0.026 0.121
C -1.121 0.504 -0.253
N -2.224 0.845 -0.620
C 0.504 0.120 1.488
O 1.521 -0.317 1.919
Br -0.696 1.144 2.664
H 1.051 -1.805 -0.501
H 1.896 -0.315 -0.904
H 0.468 -0.799 -1.833
H -2.357 1.781 -0.987

11
transition state, 0.71 eV above the reactant
C 0.851 -0.790 -0.971
C 0.193 -0.076 0.182
C -0.992 0.629 0.071
N -1.950 0.905 -0.610
C 0.737 -0.044 1.446
O 1.605 -0.371 2.149
Br -0.887 1.333 2.335
H 0.934 -1.857 -0.773
H 1.846 -0.393 -1.167
H 0.245 -0.657 -1.865
H -2.590 1.674 -0.547

11
product, +0.02 eV relative to the reactant
C 0.711 -0.755 -1.025
C 0.301 -0.098 0.275
C -0.894 0.715 0.352
N -1.672 0.910 -0.617
C 1.051 -0.256 1.361
O 1.756 -0.445 2.257
Br -1.197 1.498 2.105
H 0.761 -1.837 -0.933
H 1.673 -0.385 -1.373
H -0.044 -0.504 -1.763
H -2.456 1.508 -0.390

Changing bonds at start, saddle and product (Å; atoms numbered as listed): C5–Br7 1.97, 2.31, 2.95; C3–Br7 3.02, 2.37, 1.94


CCC1CC(O)=CN1C → CCC1=[N+](C)[CH-]C(O)C1 (hydrogen shift)

22
reactant, positions in Å
C -2.099 1.782 0.102
C -1.324 0.757 -0.715
C -0.089 0.262 0.013
C -0.375 -0.480 1.326
C 0.766 -1.444 1.365
O 0.973 -2.172 2.499
C 1.333 -1.539 0.159
N 0.696 -0.696 -0.791
C 1.608 -0.048 -1.713
H -2.965 2.148 -0.445
H -2.456 1.349 1.037
H -1.471 2.639 0.349
H -1.953 -0.105 -0.946
H -1.028 1.196 -1.670
H 0.562 1.120 0.248
H -0.407 0.183 2.190
H -1.325 -1.021 1.279
H 1.683 -2.800 2.342
H 2.113 -2.211 -0.164
H 2.172 -0.801 -2.260
H 2.316 0.617 -1.197
H 1.044 0.539 -2.436

22
transition state, 2.61 eV above the reactant
C -1.742 2.068 0.277
C -1.152 1.040 -0.680
C -0.215 0.102 0.019
C -0.615 -0.742 1.215
C 0.810 -1.197 1.410
O 1.156 -1.816 2.587
C 1.255 -1.573 0.120
N 0.600 -0.742 -0.732
C 1.146 -0.379 -2.021
H -2.394 2.761 -0.252
H -2.330 1.585 1.056
H -0.949 2.638 0.761
H -1.967 0.477 -1.153
H -0.623 1.559 -1.481
H 0.980 0.232 1.115
H -0.970 -0.143 2.048
H -1.319 -1.556 0.980
H 2.082 -2.063 2.544
H 2.149 -2.091 -0.184
H 1.724 -1.218 -2.399
H 1.797 0.494 -1.934
H 0.347 -0.162 -2.724

22
product, +1.22 eV relative to the reactant
C -1.864 2.071 -0.013
C -1.178 0.944 -0.777
C -0.103 0.291 0.024
C -0.345 -0.359 1.357
C 0.936 -1.179 1.610
O 0.723 -2.365 2.357
C 1.451 -1.386 0.220
N 0.877 -0.424 -0.552
C 1.274 -0.254 -1.941
H -2.669 2.506 -0.602
H -2.293 1.706 0.919
H -1.152 2.858 0.233
H -1.934 0.195 -1.059
H -0.772 1.335 -1.710
H 1.642 -0.598 2.213
H -0.592 0.322 2.167
H -1.178 -1.073 1.251
H 0.348 -3.002 1.742
H 2.467 -1.671 -0.014
H 2.226 -0.754 -2.089
H 1.377 0.804 -2.166
H 0.530 -0.696 -2.599

Bond lengths, start to saddle to product (Å; atoms in order): C3–H15 1.10, 1.63, 2.94; C5–H15 2.81, 1.47, 1.10